Computed activation energies (gas phase, no zero-point energy; relative to separate molecules)

Start: C[C@H]1C/C(=N\O)[C@@]1(C)O
- C=CC/C(NO)=C(\C)O: activation energy 49 ± 1 kcal/mol
- C=CC(C)(O)C(=C)NO: activation energy 62 ± 1 kcal/mol
- CC(=O)C(C)C/C=N\O: activation energy 74 ± 1 kcal/mol
- CCC/C(=N\O)C(C)=O: activation energy 78 ± 1 kcal/mol

Start: C/N=C(\Br)CN.CC(O)=C(N)N
- Br.C/N=C(/CN)OC(C)=C(N)N: activation energy 18 ± 1 kcal/mol

Start: C=C(O)C/C=C\N
- C=C(O)CCC=N: activation energy 39 ± 1 kcal/mol
- CC1(O)CC=CN1: activation energy 50 ± 1 kcal/mol
- CC(=O)CCC=N: activation energy 50 ± 1 kcal/mol
- CC(=O)C/C=C\N: activation energy 59 ± 1 kcal/mol  ([1,3] hydrogen shift)
- N=C[C@@H]1C[C@@H](O)C1: activation energy 66 ± 2 kcal/mol